Lowest calculated barriers found (electronic energies, gas phase; products apart; machine-learned potential, ±0.8 kcal/mol)

**C=C(C)C(=O)C=C=CS**
- C=C(C)C(=O)/C=C/C=S: ΔE -16.8 kcal/mol; barrier 48.1 kcal/mol
- CC1CC(C=S)=CC1=O: ΔE -38.1 kcal/mol; barrier 51.7 kcal/mol

**C#CN[C@@H](N)C#CC[C@H](C)O**
- C=C=N.CC(O)CC#CC=N: ΔE -0.4 kcal/mol; barrier 33.0 kcal/mol
- C#C/N=C\C#CCC(C)O.N: ΔE 6.8 kcal/mol; barrier 46.5 kcal/mol
- C#CNC(N)C#CC.CC=O: ΔE 13.3 kcal/mol; barrier 92.9 kcal/mol